Computed reactions and their energies (gas phase, no zero-point energy; ±0.8 kcal/mol)

**CC1=COCC/C1=C/C(N)S**
* CC1=COCC/C1=C/C([NH3+])[S-], ΔE = 20.9 kcal/mol